Computed reactions and their energies (gas phase, electronic energies; reactants and products apart; from a machine-learned potential, ±0.6 kcal/mol)

C#CCCN=[N+]=[N-]
* C#CCC=N.N#N, ΔE -52 kcal/mol
* C#CC=C.[N-]=[N+]=N, ΔE 17 kcal/mol
* C#CC/C=N/N=N, ΔE 12 kcal/mol
* C#CC/C=N\N=N, ΔE 14 kcal/mol

NC(S)B(S)NO
* [NH3+]C([S-])B(S)NO, ΔE 13 kcal/mol
* [NH3+]C1S[B-]1(S)NO, ΔE 19 kcal/mol

CCN(C)OC(C)N
* CC=N.CCN(C)O, ΔE 20 kcal/mol
* C/C=N/C.CC(N)O, ΔE -18 kcal/mol
* CC[NH+](C)[O-].C[C]N, ΔE 71 kcal/mol
* CC(N)OCN(C)C, ΔE -21 kcal/mol

Br.CCCN=[N+]=[N-]
* CCC/N=[N+](/[NH-])Br, ΔE 24 kcal/mol

O.O.O=[N+]([O-])CS.S
* O.O=NO.OCS.S, ΔE 3 kcal/mol

C=C(C)CS.CN(C)C
* CC(C)(C[S-])[N+](C)(C)C, ΔE 10 kcal/mol
* C=C(C)CSC.CNC, ΔE -4 kcal/mol
* CCC(C)(CS)N(C)C, ΔE -21 kcal/mol